Loss of methanol: 12 computed examples (electronic energies, gas phase; products apart; closed-shell steps only; from a machine-learned potential)

barrier, reaction energy in kJ/mol
- CO[C@@]1(S)NCO[C@H]1F → CO.FC1OCNC1=S: 146 ± 3, 17 ± 3
- CCN(OC)C(Br)(CN)OC → C/C=N/C(Br)(CN)OC.CO: 221 ± 3, -111 ± 3
- CON1C[SiH2]N=C1O → CO.OC1=N[SiH2]C=N1: 231 ± 2, -56 ± 2
- CO[C@@]1(S)NCO[C@H]1F → CO.FC1OCN=C1S: 243 ± 3, 37 ± 3
- C=C(NCC=O)OC → C=C=NCC=O.CO: 258 ± 2, 123 ± 2
- CO[C@@](C)(ON)[C@H](C)PO → C=C(ON)C(C)PO.CO: 268 ± 3, 89 ± 3
- C=CNP(OC)C(C)O → C=CN/P=C(/C)O.CO: 294 ± 3, 144 ± 3
- CC[C@@](C)(OC)[C@](C)(F)OC → C=C(CC)C(C)(F)OC.CO: 302 ± 3, 75 ± 3
- COCCCBO → C=CCBO.CO: 311 ± 2, 62 ± 2
- CO[C@@H](S)[C@@H]1C[C@@H]1C → CC1C/C1=C\S.CO: 315 ± 2, 111 ± 2
- CCC(Cl)(OC)SC → C/C=C(/Cl)SC.CO: 321 ± 2, 81 ± 2
- COCCOPCN → CO.NC1CCOP1: 388 ± 9, -17 ± 2